Computed activation energies (gas phase, electronic energies; closed-shell steps only; machine-learned potential)

reactant: C=NC/C(O)=C(\O)Cl
product: C=NCC(O)=C=O.Cl
barrier: 51.8 ± 0.6 kcal/mol

reactant: C=NC/C(O)=C(\O)Cl
product: O[C@]1(Cl)CN2C[C@@]21O
barrier: 70.1 ± 2.1 kcal/mol

reactant: C=NC/C(O)=C(\O)Cl
product: O[C@H]1C=NC[C@@]1(O)Cl
barrier: 73.8 ± 0.6 kcal/mol


reactant: ON1[C@H]2OC[C@]21P
product: C=C(P)N(O)C=O
barrier: 33.4 ± 0.5 kcal/mol

reactant: ON1[C@H]2OC[C@]21P
product: O[N+]1=COC[C-]1P
barrier: 35.8 ± 2.1 kcal/mol

reactant: ON1[C@H]2OC[C@]21P
product: O=CC1(P)CN1O
barrier: 48.7 ± 2.1 kcal/mol

reactant: ON1[C@H]2OC[C@]21P
product: O=NC1(P)COC1
barrier: 62.9 ± 0.5 kcal/mol

reactant: ON1[C@H]2OC[C@]21P
product: O=N[C@H]1OC[C@H]1P
barrier: 63.5 ± 0.5 kcal/mol


reactant: CC=C=C(C#N)C1CCO1
product: C=C.CC=C=C(C#N)C=O
barrier: 62.6 ± 0.7 kcal/mol

reactant: CC=C=C(C#N)C1CCO1
product: CC#C/C(C#N)=C/OCC
barrier: 72.5 ± 0.7 kcal/mol

reactant: CC=C=C(C#N)C1CCO1
product: C1=COC1.CC=C=C=C=N
barrier: 75.8 ± 0.7 kcal/mol